Calculated barriers (gas phase, no zero-point energy; relative to separate molecules; closed-shell steps only)

product, barrier (kcal/mol)

# BrC1=CCSS1.C#CCOCCl
C=C(COCCl)C1(Br)C=CSS1	43.0 ± 0.9  (addition)
# CC(=C=S)OO.CC(O)C(=S)Br
C/C(O)=C(\Br)SC(=S)C(C)OO	24.8 ± 0.8  (addition)
# CC1(S)C=C(CF)OC1
CC1=CC(S)(CF)OC1	41.5 ± 0.7  ([1,3] shift of a group)
C[C@@]12CO[C@@](CF)(C1)S2	44.2 ± 0.7
C/C(=C/C(=O)CF)CS	51.0 ± 0.7
C[C@@]12CO[C@@H](CF)[C@@H]1S2	64.2 ± 0.6
CC/C(S)=C\C(=O)CF	72.5 ± 0.7
CO/C(=C\C(C)=S)CF	78.6 ± 0.6
C=C(CF)OCC(C)=S	101.3 ± 2.1
# CC1=NC(=O)C1=S
CC(=C=S)N=C=O	28.3 ± 2.1  (ring opening)
CC#N.O=C=C=S	42.5 ± 2.1  (retro-[2+2] cycloaddition)
C=C1N=C([O-])C1=[SH+]	57.4 ± 0.5  ([1,4] hydrogen shift)
C=C/N=C1/OC1=S	74.4 ± 0.6
# C=C(C)O/C(C)=C/F
C=C=CF.CC(C)=O	61.0 ± 0.6  (loss of acetone)
C=C=C.CC(=O)CF	61.3 ± 0.6
C=C1OC(C)(C)C1F	65.2 ± 0.6
C=C1CC(C)(CF)O1	66.4 ± 0.7
CC#CF.CC(C)=O	72.0 ± 0.6  (loss of acetone)
C=C(C)C(F)C(C)=O	73.8 ± 0.6  ([1,3] shift of a group)
C#CC.C/C(O)=C\F	82.0 ± 0.6
# CN1N=C(C(=O)F)S1
C/N=N/C(=S)C(=O)F	22.1 ± 2.1  (ring opening)
C/N=N/[C-]1[S+]2OC12F	43.5 ± 0.6
CN([S-])[N+]#CC(=O)F	47.3 ± 2.1  (ring opening)
C=NNC(=S)C(=O)F	68.8 ± 0.6
# C#C/C=C(\C=C)NC
CNC1=CCC=C=C1	38.6 ± 0.6  (ring closure (ring of 6))
C=C=CC(=C=C)NC	58.2 ± 0.6  ([1,5] hydrogen shift)
C#CC/C(C=C)=N/C	60.5 ± 0.6  ([1,3] hydrogen shift)
C=C=CC1(C=C)CN1	89.4 ± 0.6
# C/C=C1\SCOC1C
C=C/C(=C/C)SCO	67.0 ± 0.6
C/C=C(\CC)SC=O	73.7 ± 0.6
CC[C@@]12C[C@@H]1OCS2	77.5 ± 2.1
C=CC(=S)C(C)OC	80.2 ± 0.6
# OC(C=S)N=C=NCF
N#CNCF.O=CC=S	31.5 ± 0.6
N=C=NCF.O=CC=S	51.6 ± 0.7
FCN=C=N[C@@H]1O[C@@H]1S	53.0 ± 0.6
N#CNCF.OC=C=S	55.7 ± 0.7
# O=C1OC(Cl)NS1
O=C=O.[S-]/[NH+]=C/Cl	21.1 ± 0.5  (retro-[3+2] cycloaddition)
Cl.O=c1ocns1	25.6 ± 0.5  (loss of hydrogen chloride)
O=CNSC(=O)Cl	32.8 ± 0.5
# C=C1C[C@@H](Cl)[C@@H](C)O1
C=C1C=CC(C)O1.Cl	56.6 ± 0.6  (loss of hydrogen chloride)
C=CC(Cl)CC(C)=O	56.8 ± 0.6
C=C1CCC(C)(Cl)O1	60.1 ± 0.6
C=CC(Cl)CC(=C)O	69.3 ± 0.6
CC1=[O+][C-](C)C(Cl)C1	82.5 ± 0.6  ([1,4] hydrogen shift)
# C[C@@H](Cl)[C@@H](N)S
C[C@@H](Cl)[C@@H]([NH3+])[S-]	31.3 ± 0.4  ([1,3] hydrogen shift)
C[C@H](S)[C@H](N)Cl	40.8 ± 0.5
CC(Cl)C=N.S	43.1 ± 0.4  (loss of hydrogen sulfide)
C/C(Cl)=C\N.S	55.6 ± 0.4  (loss of hydrogen sulfide)
CCCl.NC=S	76.9 ± 0.4
CC(Cl)C(N)=S.[H][H]	78.4 ± 0.4  (loss of hydrogen)